Calculated reactions, lowest barriers found (gas phase, no zero-point energy; reactants and products apart; from a machine-learned potential)

**CBC.OCC(F)F**

| product | reaction energy (kcal/mol) | barrier (kcal/mol) | kind |
|---|---|---|---|
| C.CBOCC(F)F | -35.3 ± 0.6 | 21.4 ± 0.6 |  |
| C.CBC(O)C(F)F | -0.2 ± 0.6 | 36.6 ± 0.6 |  |

**C=CC(=C)C.N#CCO**

| product | reaction energy (kcal/mol) | barrier (kcal/mol) | kind |
|---|---|---|---|
| CC1=CCN=C(CO)C1 | -30.0 ± 0.6 | 27.4 ± 0.6 | [4+2] cycloaddition |
| CC(C)=CCC(O)C#N | -25.2 ± 0.6 | 47.5 ± 2.1 | addition |
| C=CC(C)COCC#N | -11.1 ± 0.6 | 55.5 ± 0.6 | addition |